Calculated barriers for different R in [R]N(N)C(=O)O (loss of carbon dioxide) (gas phase, electronic energies; products apart; closed-shell steps only; lowest routes found; machine-learned potential, ±0.5 kcal/mol)

R = dihydroxyboryl: NN(B(O)O)C(=O)O → NNB(O)O.O=C=O

| R | barrier (kcal/mol) | reaction energy (kcal/mol) |
|---|---|---|
| nitro | 40 | -13 |
| hydroxymethyl | 42 | 3 |
| 4-pyridyl | 42 | -2 |
| H | 44 | 5 |
| chloromethyl | 45 | 1 |
| dihydroxyboryl | 50 | 8 |